Calculated barriers (gas phase, electronic energies; relative to separate molecules; machine-learned potential)

reactant: CC(/C=C/CN)=N\[CH:1]([NH2:2])[OH:3]
product: CC(/C=C/CN)=N\[CH:1]=[O:3].[NH3:2]
bonds: broken C1-N2, O3-H4; formed N2-H4
barrier: 41.6 ± 0.7 kcal/mol

reactant: CC(/C=C/CN)=N\[CH:1]([NH2:2])[OH:3]
product: CC(/C=C/CN)=N\[CH:1]=[NH:2].[OH2:3]
bonds: broken C1-O3, N2-H4; formed O3-H4
barrier: 55.8 ± 0.7 kcal/mol

reactant: C[C:4]1=[CH:5]C1CN.F[C@H:3]1O[C@@H:2]1[NH2:1]
product: C[C@H:4]1[C@H](CN)[C@@H:5]1[C@@H:3](F)O[CH:2]=[NH:1]
bonds: broken N1-H6, C2-C3; formed C3-C5, H6-C4
barrier: 51.6 ± 0.8 kcal/mol

reactant: CO[C@:1]1([OH:2])[C@](C)(O)[CH2:3]1
product: CO[C:1](C(C)(O)[CH3:3])=[O:2]
bonds: broken C1-C3, O2-H4; formed C3-H4
barrier: 48.6 ± 0.3 kcal/mol

reactant: CO[C@@:1]1([OH:2])C[C@@:3]1(C)O
product: CO[C:1](C[CH:3](C)O)=[O:2]
bonds: broken C1-C3, O2-H4; formed C3-H4
barrier: 69.8 ± 0.4 kcal/mol

reactant: CC(/C(C)=C(/[SiH3])[CH3:2])=[CH2:1]
product: CC(=C(C)[CH3:1])C([SiH3])=[CH2:2]
bonds: broken C2-H3; formed C1-H3
barrier: 36.5 ± 0.6 kcal/mol

reactant: C=C(C)/[C:1](C)=[C:2](\C)[SiH3:3]
product: C=C(C)[C@:1]1(C)[C@H:2](C)[SiH2:3]1
bonds: broken Si3-H4; formed C1-Si3, C2-H4
barrier: 67.5 ± 2.1 kcal/mol

reactant: C=[C:1](/C(C)=C(/[SiH3])[CH3:3])[CH3:2]
product: C=[C:1]=C(C)C([SiH3])=[CH2:3].[CH4:2]
bonds: broken C1-C2, C3-H4; formed C2-H4
barrier: 89.6 ± 0.6 kcal/mol

reactant: CC(=[O:3])[CH:4](Cl)Br.SC1N=C[C:2]1=[CH2:1]
product: C/C([O:3][C@@:2]1([CH3:1])C=N[C@@H]1S)=[C:4](\Cl)Br
bonds: broken C4-H5; formed C1-H5, C2-O3
barrier: 39.2 ± 0.8 kcal/mol

reactant: ClC(Br)C([CH3:3])=[O:4].SC1N=C[C:2]1=[CH2:1]
product: S[C@H]1N=C[C@@H:2]1[CH2:1][O:4]C([C@@H](Cl)Br)=[CH2:3]
bonds: broken C3-H5; formed C1-O4, C2-H5
barrier: 42.1 ± 0.8 kcal/mol

reactant: NCCC[C:2]#[N:1].[S-]/C=[CH:4]/[N+]#[PH2:3]
product: NCCC[C:2](=[NH:1])[CH:4](C=S)N=[PH:3]
bonds: broken P3-H5; formed N1-H5, C2-C4
barrier: 34.4 ± 0.8 kcal/mol

reactant: NCC[CH2:2]C#[N:1].[PH2]#[N+]/C=[CH:3]/[S-:4]
product: NCC[CH:2]=C=[N:1][S:4][CH2:3]/C=N\P
bonds: broken C2-H5; formed N1-S4, H5-C3
barrier: 39.7 ± 0.8 kcal/mol

reactant: N#CCCC[NH2:1].[PH2]#[N+:2]/C=C/[S-:3]
product: N#CCCC[NH:1][S:3]/C=C/[NH:2]P
bonds: broken N1-H4; formed N1-S3, H4-N2
barrier: 49.9 ± 0.8 kcal/mol

reactant: NCCC[C:2]#[N:1].[S-]/C=C/[N+]#[PH2:3]
product: NCCC[C:2](=[NH:1])[PH:3]#[N+]/C=C/[S-]
bonds: broken P3-H4; formed N1-H4, C2-P3
barrier: 57.3 ± 0.8 kcal/mol

reactant: N#CCCC[NH2:1].[PH2]#[N+:2]/[CH:3]=C/[S-]
product: N#CCCC[NH:1][N:2](P)[CH2:3]C=S
bonds: broken N1-H4; formed N1-N2, H4-C3
barrier: 62.4 ± 0.8 kcal/mol